Isomers by computed energy, kcal/mol (electronic energies, gas phase; best shapes found; ±0.6 kcal/mol)

O=C(F)C1CNOC1  0
C=C(CNO)C(=O)F  7
O/C(F)=C1/CNOC1  24
O/C(F)=C1\CNOC1  24
O[C@@]1(F)[C@@H]2CON1C2  30

O=C(/C=C\O)OCO  0
O=C/C=C(/O)OCO  26
OCOC1(O)C=CO1  48